Computed reactant, transition state and product (gas phase, electronic energies; from a machine-learned potential, ±3 kJ/mol)

CC1CCON(C)C1=O → C=NC(=O)C(C)CCO

Start (Å)
C 1.407 1.587 -1.319
C 0.386 0.552 -0.889
C -0.913 1.177 -0.369
C -1.884 0.080 0.081
O -1.228 -1.190 0.107
N -0.040 -1.052 0.855
C 0.264 -2.252 1.596
C 0.946 -0.352 0.192
O 2.113 -0.404 0.525
H 2.312 1.109 -1.687
H 1.688 2.220 -0.479
H 0.995 2.216 -2.107
H 0.133 -0.098 -1.733
H -0.670 1.835 0.466
H -1.363 1.792 -1.148
H -2.695 -0.063 -0.630
H -2.303 0.290 1.066
H 0.292 -3.120 0.935
H 1.240 -2.109 2.047
H -0.486 -2.401 2.365

Saddle point (Å), 265 kJ/mol above the start
C 1.265 1.534 -1.437
C 0.312 0.490 -0.874
C -0.789 1.147 -0.021
C -1.923 0.165 0.240
O -1.368 -1.098 0.510
N 0.504 -1.794 0.118
C 0.480 -2.307 1.372
C 1.072 -0.501 -0.018
O 2.143 -0.262 0.491
H 2.068 1.069 -2.006
H 1.718 2.109 -0.631
H 0.723 2.216 -2.091
H -0.166 -0.073 -1.679
H -0.349 1.490 0.919
H -1.171 2.025 -0.543
H -2.581 0.091 -0.631
H -2.531 0.474 1.094
H 0.398 -3.385 1.433
H 1.084 -1.801 2.124
H -0.691 -1.772 1.506

Product (Å), -73 kJ/mol from the start
C 1.253 1.212 -1.486
C 0.246 0.379 -0.692
C -0.744 1.259 0.059
C -1.902 0.475 0.652
O -1.475 -0.615 1.460
N 1.338 -1.763 -0.221
C 0.829 -2.778 0.345
C 1.024 -0.488 0.277
O 1.453 -0.086 1.337
H 1.966 0.574 -2.006
H 1.805 1.868 -0.814
H 0.737 1.826 -2.224
H -0.290 -0.283 -1.377
H -0.209 1.794 0.848
H -1.149 2.010 -0.622
H -2.497 0.026 -0.144
H -2.555 1.142 1.220
H 1.095 -3.765 -0.017
H 0.126 -2.696 1.172
H -0.857 -0.273 2.112

Bond lengths, start to saddle to product (Å; atoms in order): O5-N6 1.41, 2.03, 3.47; C7-H20 1.09, 1.29, 3.50; O5-H20 2.67, 1.38, 0.96